Easiest reactions found, calculated (gas phase, no zero-point energy; products apart; closed-shell steps only)

From CC#CC(C)C
- CC1=CC1(C)C: barrier 77.2 ± 0.2 kcal/mol   ΔE = 19.3 ± 0.2 kcal/mol
- CC(C)C1=CC1: barrier 80.2 ± 0.3 kcal/mol   ΔE = 22.0 ± 0.2 kcal/mol
- C=C=C=C(C)C.[H][H]: barrier 85.6 ± 0.2 kcal/mol   ΔE = 43.6 ± 0.2 kcal/mol  (loss of hydrogen)
- C/C=C1/CC1C: barrier 105.9 ± 0.3 kcal/mol   ΔE = 7.7 ± 0.2 kcal/mol
- C#CC.C=CC: barrier 108.2 ± 0.2 kcal/mol   ΔE = 27.8 ± 0.2 kcal/mol  (loss of propene)
- CC#CCCC: barrier 129.2 ± 0.2 kcal/mol   ΔE = 0.8 ± 0.2 kcal/mol
From OC#CCC1CCC1
- C1=CCC1.C=C=CO: barrier 56.2 ± 0.4 kcal/mol   ΔE = 23.1 ± 0.4 kcal/mol
- O=C=CCC1CCC1: barrier 60.9 ± 0.3 kcal/mol   ΔE = -29.5 ± 0.3 kcal/mol
- OC#CC1CCCC1: barrier 111.7 ± 0.3 kcal/mol   ΔE = -18.9 ± 0.3 kcal/mol
From NC(=O)C#CCC(=O)O
- N=C(O)C#CCC(=O)O: barrier 46.6 ± 0.6 kcal/mol   ΔE = 11.4 ± 0.6 kcal/mol  ([1,3] hydrogen shift)
- NC(O)=C=C=CC(=O)O: barrier 51.0 ± 0.6 kcal/mol   ΔE = 20.4 ± 0.6 kcal/mol  ([1,5] hydrogen shift)
- NC(=O)C#CC=C=O.O: barrier 73.7 ± 0.6 kcal/mol   ΔE = 33.9 ± 0.6 kcal/mol  (loss of water)
- C#CCC(=O)O.N=C=O: barrier 74.5 ± 0.6 kcal/mol   ΔE = 16.1 ± 0.6 kcal/mol  (loss of isocyanic acid)
- CC#CC(N)=O.O=C=O: barrier 75.1 ± 0.6 kcal/mol   ΔE = -8.4 ± 0.6 kcal/mol  (loss of carbon dioxide)
- NC(=O)c1ccc(O)o1: barrier 76.5 ± 0.6 kcal/mol   ΔE = -15.3 ± 0.6 kcal/mol
- NC(=O)C1=C=CC(O)O1: barrier 88.6 ± 0.6 kcal/mol   ΔE = 56.7 ± 2.1 kcal/mol
From CC#COC(F)(F)F
- C=C[C]OC(F)(F)F: barrier 71.2 ± 0.6 kcal/mol   ΔE = 21.7 ± 0.6 kcal/mol  ([1,2] hydrogen shift)
- CC(=C=O)C(F)(F)F: barrier 80.4 ± 0.6 kcal/mol   ΔE = -34.1 ± 0.6 kcal/mol  ([1,3] shift of a group)
- CC#CF.O=C(F)F: barrier 86.2 ± 0.6 kcal/mol   ΔE = 14.9 ± 0.6 kcal/mol
From N#CC#CCC1CCC1
- [C-]#[N+]C#CCC1CCC1: barrier 66.9 ± 0.6 kcal/mol   ΔE = 29.0 ± 0.6 kcal/mol  ([1,2] shift of a group)
- C=C.C=CCC#CC#N: barrier 68.7 ± 2.1 kcal/mol   ΔE = 23.8 ± 0.6 kcal/mol  (retro-[2+2] cycloaddition)
- N=C=C=C1CC12CCC2: barrier 104.3 ± 0.7 kcal/mol   ΔE = 43.2 ± 0.6 kcal/mol
From C#CCS(C)=O
- C=C=COSC: barrier 27.5 ± 0.4 kcal/mol   ΔE = 4.9 ± 0.5 kcal/mol  ([2,3] sigmatropic shift)
- C=C=C.C=S=O: barrier 40.8 ± 0.4 kcal/mol   ΔE = 15.3 ± 0.4 kcal/mol
- [CH-]=C=C[S+](C)O: barrier 45.3 ± 0.4 kcal/mol   ΔE = 22.3 ± 0.4 kcal/mol  ([1,3] hydrogen shift)
- C#C[CH-][S+](C)O: barrier 47.0 ± 0.4 kcal/mol   ΔE = 23.2 ± 0.4 kcal/mol  ([1,3] hydrogen shift)
- C#CC[S+]([CH2-])O: barrier 52.3 ± 0.5 kcal/mol   ΔE = 29.7 ± 0.4 kcal/mol  ([1,3] hydrogen shift)
- C[S+]1C/C1=C/[O-]: barrier 54.8 ± 2.1 kcal/mol   ΔE = 9.7 ± 0.4 kcal/mol
- CS/C=C\C=O: barrier 79.1 ± 0.4 kcal/mol   ΔE = -39.6 ± 0.5 kcal/mol
- [CH2-][S+]1CC=CO1: barrier 81.7 ± 0.5 kcal/mol   ΔE = -0.5 ± 0.4 kcal/mol
From C=CCCC#CCC(C)=O
- C=CCCc1ccc(C)o1: barrier 59.5 ± 0.4 kcal/mol   ΔE = -30.3 ± 0.4 kcal/mol
- C=CCCC1=C=CC(C)O1: barrier 65.1 ± 0.4 kcal/mol   ΔE = 36.5 ± 0.4 kcal/mol
- C=C=CCCC=C.C=C=O: barrier 70.9 ± 0.4 kcal/mol   ΔE = 29.7 ± 0.4 kcal/mol  (loss of ketene)
From C=CC#CCOc1ccccc1
- C=C=C(C=C)C1C=CC=CC1=O: barrier 41.4 ± 0.5 kcal/mol   ΔE = 7.2 ± 0.5 kcal/mol  ([3,3] sigmatropic shift)
- CC=C=C=COc1ccccc1: barrier 71.3 ± 0.6 kcal/mol   ΔE = 6.1 ± 0.5 kcal/mol  ([1,5] hydrogen shift)